Addition: 15 computed examples (electronic energies, gas phase; relative to separate molecules; closed-shell steps only)

(reaction energy, barrier; kcal/mol)
Cl.O=CCc1ccccc1 → OC(Cl)Cc1ccccc1: -12.7 ± 0.7, 22.9 ± 0.7
CC(=O)C(C)(C)C.S → CC(C)(C)C(C)(O)S: -6.8 ± 0.6, 35.9 ± 0.6
C=CO.CC(=O)Oc1ccccc1 → C=COC(C)(O)Oc1ccccc1: 0.1 ± 0.5, 38.0 ± 0.5
CS(=O)(=O)CC=O.c1cc[nH]c1 → CS(=O)(=O)/C=C\OC1CC=CN1: 11.8 ± 0.8, 40.7 ± 0.9
CC(=O)CCO.CS → CSC(C)(O)CCO: -8.7 ± 0.6, 41.1 ± 0.6
C=COC.CC(=O)C1CCC1 → COC(C)OC(C)=C1CCC1: -5.5 ± 0.4, 41.2 ± 0.4
C=CCC=O.P → CC(P)CC=O: -25.6 ± 0.4, 45.0 ± 0.4
C=CO.CC(=O)CCl → C/C(=C\Cl)OCCO: -2.5 ± 0.6, 47.9 ± 0.6
N#CCC=O.NO → N=C(CC=O)ON: -12.8 ± 0.5, 51.0 ± 0.5
CSCC=O.c1ccncc1 → CSCC(=O)C1C=CCC=N1: 3.2 ± 0.8, 51.8 ± 0.9
C#CCC=O.c1c[nH]cn1 → C#CCC(=O)C1N=CCN1: -1.0 ± 0.7, 53.0 ± 0.7
C=CO.NC(=O)CC=O → NC(=O)CC(O)/C=C/O: -16.1 ± 0.6, 54.4 ± 0.6
C=COC.CC(=O)N(C)C → C=C(OCCOC)N(C)C: 13.7 ± 0.7, 58.6 ± 0.7
CC(=O)CO.CP(C)C → CP(C)CC(C)(O)CO: -10.0 ± 0.6, 77.5 ± 0.7
C1=CCC=C1.CCC(C)=O → CC[C@@](C)(O)[C@H]1C=C=CC1: 55.0 ± 2.0, 89.9 ± 0.5